Calculated relative energies of isomers, kcal/mol (electronic energies, gas phase; best shapes found; ±0.5 kcal/mol)

isomer,energy
NC(=O)C(Br)CS,0.0
N=C(O)C(Br)CS,13.7
N[C@@]1(O)SC[C@H]1Br,20.2
N/C(O)=C(\Br)CS,22.0

---

isomer,energy
CCC1CN(C)CN1,0.0
C=NC(CC)CNC,9.4
CC/C=N/CN(C)C,11.1